Computed reactions, easiest found (gas phase, no zero-point energy; products apart; ±0.6 kcal/mol)

C=C=C(C)[Si@@H]1C[C@@H]1F
* C=C=C(C)[SiH](F)C=C, ΔE = -67.1 kcal/mol, Ea = 34.0 kcal/mol
* C=C=C(C)[SiH]1C=C1.F, ΔE = 9.8 kcal/mol, Ea = 59.1 kcal/mol  (loss of hydrogen fluoride)
* C#C/C(C)=[SiH]/CCF, ΔE = 4.3 kcal/mol, Ea = 65.2 kcal/mol